Calculated start, saddle point and product (gas phase, no zero-point energy; from a machine-learned potential, ±4 kJ/mol)

C#CCCC(O)c1ccc(N)cc1 → C=C1CCC(c2ccc(N)cc2)O1

Reactant (Å):
C 0.4 -0.7 -0.9
C -0.3 0.2 -1.9
O 0.2 -2.0 -1.3
C -0.0 -0.4 0.5
C 0.7 0.5 1.3
C 0.3 0.8 2.6
C -0.9 0.3 3.1
N -1.3 0.5 4.4
C -1.6 -0.6 2.3
C -1.2 -0.9 1.0
C 0.2 -0.0 -3.4
C 1.6 0.4 -3.5
C 2.8 0.7 -3.6
H 1.5 -0.5 -1.0
H -0.1 1.2 -1.6
H -1.3 -0.0 -1.9
H 0.6 -2.6 -0.7
H 1.7 0.9 0.9
H 0.9 1.5 3.2
H -0.9 1.4 4.7
H -2.3 0.4 4.6
H -2.5 -1.1 2.7
H -1.8 -1.6 0.4
H -0.4 0.6 -4.1
H 0.1 -1.1 -3.6
H 3.8 1.0 -3.8

Transition state (Å), 246 kJ/mol above it:
C 0.6 0.2 -0.9
C -0.4 0.7 -2.0
O 1.0 -1.1 -1.5
C 0.1 0.1 0.5
C 0.7 0.8 1.5
C 0.2 0.7 2.8
C -1.0 -0.1 3.1
N -1.4 -0.3 4.4
C -1.6 -0.8 2.0
C -1.1 -0.7 0.8
C 0.1 0.1 -3.3
C 1.3 -0.7 -3.0
C 2.5 -1.0 -3.1
H 1.5 0.8 -0.9
H -0.4 1.8 -2.0
H -1.4 0.4 -1.7
H 2.1 -1.3 -1.6
H 1.5 1.4 1.4
H 0.6 1.2 3.6
H -1.2 0.5 5.0
H -2.4 -0.6 4.5
H -2.4 -1.5 2.2
H -1.5 -1.3 -0.0
H 0.4 0.9 -4.0
H -0.7 -0.5 -3.8
H 3.1 -0.9 -4.0

Product (Å), at -111 kJ/mol:
C 0.8 0.4 -0.7
C -0.1 1.0 -1.8
O 1.3 -0.8 -1.3
C 0.2 0.2 0.6
C 0.4 1.1 1.6
C -0.2 1.0 2.9
C -1.1 -0.1 3.1
N -1.7 -0.3 4.3
C -1.3 -1.0 2.0
C -0.6 -0.9 0.8
C 0.6 0.5 -3.1
C 1.2 -0.8 -2.6
C 1.6 -1.8 -3.4
H 1.7 1.1 -0.6
H -0.3 2.0 -1.8
H -1.1 0.5 -1.7
H 2.1 -2.7 -2.9
H 1.0 2.0 1.5
H -0.1 1.7 3.7
H -1.8 0.5 4.9
H -2.5 -0.9 4.3
H -1.9 -1.9 2.2
H -0.8 -1.6 0.0
H 1.4 1.2 -3.4
H -0.1 0.3 -3.9
H 1.5 -1.8 -4.4

Changing bonds at start, saddle and product (Å; atoms numbered as listed): O3-H17 0.96, 1.12, 2.62; O3-C12 3.59, 1.59, 1.37; C13-H17 4.97, 1.62, 1.08